Ring opening, calculated (gas phase, no zero-point energy; closed-shell steps only; machine-learned potential)

barrier, reaction energy in kcal/mol
C=C(N)C1=C(C)NC1 | C=C(N)C(=C)C(C)=N | 29.6 ± 0.6 | -15.5 ± 0.6
O=C(F)C1=NNCC1 | C=[NH+][N-]C(=C)C(=O)F | 69.1 ± 0.6 | 35.2 ± 0.6
COC[C@]1(N)C=N[C@@H]1Cl | COC/C(N)=C\N=C\Cl | 23.2 ± 0.6 | -12.3 ± 0.6
CC/C=C1/CC(O)=C1P | C=C(O)C(P)=C=CCC | 41.9 ± 0.6 | 6.8 ± 0.6
C=C(F)C1(O)NO1 | C=C(F)/C(O)=[NH+]\[O-] | 39.4 ± 0.5 | -1.9 ± 0.5
CC1=CC(C)NC=C1 | C/C=C/C(C)=C\C=N | 33.3 ± 0.6 | 11.7 ± 0.6
CSC1=C=C(C)NC(=O)C1C | C/C=C(/[O-])NC(C)=C=C=[S+]C | 61.2 ± 2.1 | 39.9 ± 0.8
N=C1C(=O)N1S | N=C=C([O-])N=[SH+] | 12.2 ± 0.4 | 2.6 ± 0.4
CC(=O)C1=C2C(=N)CC2N1 | CC(=O)C(=N)C1=CCC1=N | 21.3 ± 0.7 | -32.7 ± 0.7
CC1(C#N)C=[BH-]C=[O+]1 | C/C(C#N)=C\BC=O | 19.8 ± 0.6 | -5.5 ± 0.6
N=C1C(=O)N1S | [NH-]C(=C=O)N=[SH+] | 8.5 ± 0.4 | 5.5 ± 0.4
CN1C(=S)P1CCO | CN=P(=C=S)CCO | 41.9 ± 0.6 | 30.0 ± 0.6
C1NCC12N[SiH2]2 | [SiH2-][NH+]=C1CNC1 | 34.8 ± 0.4 | 12.8 ± 0.4